Isomers by computed energy, kJ/mol (gas phase, electronic energies; best shapes found; machine-learned potential, ±1.4 kJ/mol)

C=CCC(C)=C(C)C < C=C(C)[C@@]1(C)C[C@H]1C < C=C1CC1(C)C(C)C
0, 14, 62